Calculated reactions (gas phase, no zero-point energy; closed-shell steps only; machine-learned potential)

Reactant: C[C@]1(Cl)CC[C@@H](N)NC1
Product: CC(Cl)(CN)CCC=N
Barrier: 55.9 ± 0.6 kcal/mol

Reactant: N#CC(N)CB(O)O
Product: C=CC#N.NB(O)O
Barrier: 47.3 ± 0.6 kcal/mol

Reactant: N#CC(N)CB(O)O
Product: N=CCB(O)O.[C-]#[NH+]
Barrier: 57.3 ± 0.6 kcal/mol

Reactant: N#CC(N)CB(O)O
Product: N=C1OB(O)CC1N
Barrier: 64.8 ± 0.6 kcal/mol

Reactant: N#CC(N)CB(O)O
Product: N.N#C/C=C\B(O)O
Barrier: 65.3 ± 0.6 kcal/mol

Reactant: N#CC(N)CB(O)O
Product: N.N#C/C=C/B(O)O
Barrier: 65.8 ± 0.6 kcal/mol

Reactant: N#CC(N)CB(O)O
Product: CC(N)C#N.O=BO
Barrier: 75.8 ± 0.6 kcal/mol

Reactant: N#CC(N)CB(O)O
Product: NC1CB(O)N=C1O
Barrier: 98.4 ± 0.6 kcal/mol

Reactant: O[C@H]1C[C@@H]1CCl
Product: O[C@H]1CC[C@@H]1Cl
Barrier: 61.2 ± 0.4 kcal/mol

Reactant: O[C@H]1C[C@@H]1CCl
Product: OCC/C=C\Cl
Barrier: 67.9 ± 0.4 kcal/mol

Reactant: O[C@H]1C[C@@H]1CCl
Product: C=C1CC1O.Cl
Barrier: 72.2 ± 0.5 kcal/mol

Reactant: O[C@H]1C[C@@H]1CCl
Product: ClCC1=CC1.O
Barrier: 79.9 ± 0.4 kcal/mol

Reactant: O[C@H]1C[C@@H]1CCl
Product: ClCC1C=C1.O
Barrier: 82.3 ± 0.4 kcal/mol

Reactant: C[BH-](C)N(C#[NH+])CC(F)F
Product: CB(C)N(C#N)CC(F)F.[H][H]
Barrier: 33.8 ± 0.7 kcal/mol

Reactant: C[BH-](C)N(C#[NH+])CC(F)F
Product: CBN([C]NC)CC(F)F
Barrier: 58.4 ± 0.7 kcal/mol

Reactant: C[BH-](C)N(C#[NH+])CC(F)F
Product: C[BH-](C)N(C#[NH+])/C=C/F.F
Barrier: 75.7 ± 0.7 kcal/mol

Reactant: N#CCCC(N)c1cccs1
Product: N=C1CCC(c2cccs2)N1
Barrier: 68.6 ± 0.8 kcal/mol

Reactant: N#CCCC(N)c1cccs1
Product: N[C@H]1CC=C=N[C@H]2C=CS[C@H]12
Barrier: 75.4 ± 0.8 kcal/mol

Reactant: N#CCCC(N)c1cccs1
Product: N#CCCC=N.c1ccsc1
Barrier: 84.7 ± 0.8 kcal/mol

Reactant: N#CCCC(N)c1cccs1
Product: C=CC#N.NCc1cccs1
Barrier: 103.2 ± 0.8 kcal/mol

Reactant: N#CCCC(N)c1cccs1
Product: CCC#N.N=Cc1cccs1
Barrier: 104.5 ± 0.8 kcal/mol

Reactant: CO[C@](C)(F)[C@H]1CCO1
Product: CO/C(C)=C1/CCO1.F
Barrier: 57.3 ± 0.6 kcal/mol

Reactant: CO[C@](C)(F)[C@H]1CCO1
Product: CO[C@@]1(C)OCC[C@@H]1F
Barrier: 61.5 ± 0.6 kcal/mol

Reactant: CO[C@](C)(F)[C@H]1CCO1
Product: C=C.COC(C)(F)C=O
Barrier: 67.1 ± 0.7 kcal/mol

Reactant: CO[C@](C)(F)[C@H]1CCO1
Product: C=CC(C)(F)OC.C=O
Barrier: 68.4 ± 2.1 kcal/mol

Reactant: CO[C@](C)(F)[C@H]1CCO1
Product: CO[C@H]1CCO[C@@]1(C)F
Barrier: 79.5 ± 0.6 kcal/mol

Reactant: C[Si](C)(C)[C@H]1C[C@@H]1CN
Product: C[Si](C)(C)C/C=C\CN
Barrier: 62.5 ± 2.1 kcal/mol

Reactant: C[Si](C)(C)[C@H]1C[C@@H]1CN
Product: C[Si](C)(C)CC/C=C/N
Barrier: 72.0 ± 2.1 kcal/mol

Reactant: C[Si](C)(C)[C@H]1C[C@@H]1CN
Product: C/C(=C/[Si](C)(C)C)CN
Barrier: 73.5 ± 2.1 kcal/mol

Reactant: C[Si](C)(C)[C@H]1C[C@@H]1CN
Product: C[Si](C)(C)C1C[C-]1C[NH3+]
Barrier: 75.2 ± 0.6 kcal/mol

Reactant: N#CC[C@H]1C[C@@H]1c1cccs1
Product: C/C(=C/c1cccs1)CC#N
Barrier: 72.5 ± 2.1 kcal/mol

Reactant: N#CC[C@H]1C[C@@H]1c1cccs1
Product: N#CC[C@H]1CC=C2C=C[C@@H]1S2
Barrier: 84.7 ± 2.1 kcal/mol

Reactant: N#CC[C@H]1C[C@@H]1c1cccs1
Product: C1=CC1c1cccs1.C=C=N
Barrier: 89.5 ± 0.8 kcal/mol

Reactant: N#CC[C@H]1C[C@@H]1c1cccs1
Product: N=C=C[C@H]1C[C@@H]1c1cccs1
Barrier: 93.0 ± 0.8 kcal/mol